Isomers by computed energy, kcal/mol (gas phase, electronic energies; best shapes found)

| isomer | energy |
|---|---|
| C#CC1=C(C)N(N)CC1 | 0.0 |
| C=C=C1CCN(N)C1=C | 2.1 ± 0.6 |
| C=C1NN2CCC1=C2C | 70.1 ± 2.1 |